Lowest calculated barriers found (gas phase, no zero-point energy; reactants and products apart; closed-shell steps only)

CONCOC(C)=O
- C=NOC.CC(=O)O: barrier 27.6 ± 0.6 kcal/mol; reaction energy 6.6 ± 0.6 kcal/mol  (loss of acetic acid)
- CC(=O)OC=N.CO: barrier 64.8 ± 0.6 kcal/mol; reaction energy -21.4 ± 0.6 kcal/mol  (loss of methanol)
- C=C(O)OCNOC: barrier 80.0 ± 0.6 kcal/mol; reaction energy 26.3 ± 0.6 kcal/mol  ([1,3] hydrogen shift)

* * *

NC#C/[N+]([BH2-]C=O)=C\O
- N=C=C=[N+]([BH2-]C=O)CO: barrier 93.0 ± 0.7 kcal/mol; reaction energy 17.9 ± 0.6 kcal/mol  ([1,5] hydrogen shift)

* * *

C=CC(=O)/C(S)=C\S
- C=C/C(O)=C(\S)C=S: barrier 5.2 ± 0.6 kcal/mol; reaction energy -5.0 ± 0.6 kcal/mol  ([1,5] hydrogen shift)
- OC1=CCC(S)C1=S: barrier 39.2 ± 0.6 kcal/mol; reaction energy -19.3 ± 0.6 kcal/mol

* * *

C=C(OCS)C(C)O
- C=S.CC(=O)C(C)O: barrier 30.7 ± 0.6 kcal/mol; reaction energy 3.7 ± 0.6 kcal/mol
- C=C(O)C(C)O.C=S: barrier 42.7 ± 0.6 kcal/mol; reaction energy 17.3 ± 0.6 kcal/mol
- C[C@H]1O[C@@]1(C)OCS: barrier 62.4 ± 0.6 kcal/mol; reaction energy 6.9 ± 0.6 kcal/mol
- C[C@H]1C[C@@]1(O)OCS: barrier 80.9 ± 2.1 kcal/mol; reaction energy 7.0 ± 0.6 kcal/mol

* * *

C=C(C)/C=C/O.FC1=NN2CC12
- C[C@]1(/C=C/O)C[C@@]12CNN=C2F: barrier 50.7 ± 0.8 kcal/mol; reaction energy -52.5 ± 0.8 kcal/mol

* * *

C#CC1=N[C@H]2N[C@@H]1[C@H]2OC
- C#C[C@@]12N=CN[C@@H]1[C@H]2OC: barrier 33.2 ± 2.1 kcal/mol; reaction energy -16.2 ± 0.7 kcal/mol  ([1,3] shift of a group)